Calculated relative energies of isomers, kJ/mol (electronic energies, gas phase; best shapes found; ±3 kJ/mol)

O=C([SiH3])C[C@@H]1OC(=O)C[C@@H]1O  0
O=C1C[C@@H](O)C[C@H](C(=O)[SiH3])O1  13
O=C([SiH3])/C=C/C(O)CC(=O)O  24
O=C(O)C[C@@H](O)C[C@H]1[SiH2]C1=O  117

N/N=C\OC(O)CC=O  0
N=N[C@@H]1OCC[C@H](O)O1  21
N=NC(O)OCCC=O  43
N=NC(O)OC/C=C/O  82